Calculated barriers (gas phase, no zero-point energy)

Reactions of CC(O)N(CO)N=S
  C=O.CC(O)/N=N/S   Ea = 31.8 ± 0.6 kcal/mol  (loss of formaldehyde)
  CC=O.OC/N=N\S   Ea = 50.8 ± 0.6 kcal/mol  (loss of acetaldehyde)
  C=CO.OC/N=N\S   Ea = 52.3 ± 0.6 kcal/mol
  CC=O.OCNN=S   Ea = 57.7 ± 0.6 kcal/mol  (loss of acetaldehyde)
  C=O.CC(O)NN=S   Ea = 66.6 ± 2.1 kcal/mol  (loss of formaldehyde)